Lowest calculated barriers found (electronic energies, gas phase; reactants and products apart; machine-learned potential, ±3 kJ/mol)

CC1(CC#CO)ON1OCN
→ C=C=C(O)N(OCN)C(C)=O: Ea = 150 kJ/mol, ΔE = -234 kJ/mol
→ C=C(CC#CO)N(O)OCN: Ea = 280 kJ/mol, ΔE = 18 kJ/mol

C#CNC(F)P.CC1=C2NC12
→ CC1=CN/C1=C/[C]NC(F)P: Ea = 68 kJ/mol, ΔE = -247 kJ/mol
→ [C-]#[N+]/C=C(/C)C(=C)NC(F)P: Ea = 95 kJ/mol, ΔE = -445 kJ/mol

C=C=NC(F)F.CC1=CNCO1
→ C/C=N/C(F)F.Cc1cnco1: Ea = 144 kJ/mol, ΔE = -170 kJ/mol
→ CC1(C/C=N/C(F)F)C=NCO1: Ea = 157 kJ/mol, ΔE = -174 kJ/mol
→ C=C1OCNC1C/C=N\C(F)F: Ea = 179 kJ/mol, ΔE = -126 kJ/mol